Loss of isocyanic acid: 4 computed examples (gas phase, no zero-point energy; products apart; closed-shell steps only; ±3 kJ/mol)

reaction energy, barrier in kJ/mol
CCN(CC)OC#N → C/C=N/CC.N=C=O: -190, 79
C=CC(F)(CC)OC#N → C=C/C(F)=C\C.N=C=O: -23, 141
C=CC(F)(CC)OC#N → C=C=C(F)CC.N=C=O: 50, 201
C=CC([Se]C)C(N)=O → C=CC[Se]C.N=C=O: 65, 364